Computed activation energies (electronic energies, gas phase; relative to separate molecules; closed-shell steps only)

Reactions of CCOC(C)([SiH3])Br

| product | barrier (kcal/mol) |
|---|---|
| CCOC(C)[SiH2]Br | 24.0 ± 0.5 |
| Br.C=C([SiH3])OCC | 32.5 ± 0.5 |
| Br.CCOC(C)=[SiH2] | 43.6 ± 0.5 |
| CC(=O)[SiH3].CCBr | 60.6 ± 0.6 |
| C=C.CC(O)([SiH3])Br | 64.1 ± 0.5 |
| C=C([SiH3])Br.CCO | 70.9 ± 0.5 |


Reactions of CC(C#N)/N=C(/O)CCl

| product | barrier (kcal/mol) |
|---|---|
| CC(C#N)NC(=O)CCl | 35.0 ± 0.6 |
| CC1C(=N)N1/C(O)=C\Cl | 70.8 ± 0.6 |
| C=CC#N.N=C(O)CCl | 77.7 ± 0.6 |
| C.N#C/C=N\C(O)=C\Cl | 82.0 ± 0.6 |
| CC(C#N)N=C=O.CCl | 85.4 ± 0.6 |
| C[C@@H]1N=C(O)[C@H](Cl)C1=N | 88.0 ± 0.7 |


Reactions of CNN1CC1.CSCO[SiH3]

| product | barrier (kcal/mol) |
|---|---|
| CCN(NC)[SiH2]OCSC | 49.0 ± 0.8 |
| C=[S+]CO[SiH3].CC[N-]NC | 57.1 ± 2.2 |
| CNNCCCSCO[SiH3] | 79.0 ± 2.1 |


Reactions of S=C1CC12CO2

| product | barrier (kcal/mol) |
|---|---|
| C=C([S-])C1=[O+]C1 | 16.8 ± 0.4 |
| C=C1SC12CO2 | 19.7 ± 0.4 |
| C=C=C=S.C=O | 27.9 ± 0.5 |
| C=C1OCC1=S | 42.9 ± 0.5 |
| OCC1=CC1=S | 63.5 ± 0.4 |


Reactions of C=C=C1C[C@@H](Cl)C[C@H]1F

| product | barrier (kcal/mol) |
|---|---|
| C#CC1=CCC(Cl)C1.F | 63.3 ± 0.7 |


Reactions of C[C@@H](O)C[C@@H](N)[C@@H]1C[C@@H]1O

| product | barrier (kcal/mol) |
|---|---|
| C=C(CO)[C@H](N)C[C@@H](C)O | 70.5 ± 0.7 |
| C/C=C/[C@@H](N)[C@@H]1C[C@@H]1O.O | 75.2 ± 0.7 |
| C[C@H](C=O)[C@H](N)C[C@@H](C)O | 76.1 ± 0.7 |
| C.N[C@H](CC=O)[C@@H]1C[C@@H]1O | 92.6 ± 0.7 |
| CC(O)/C=C/N.OC1CC1 | 103.3 ± 0.7 |